Calculated relative energies of isomers, kcal/mol (gas phase, electronic energies; best shapes found; machine-learned potential)

| isomer | energy |
|---|---|
| NC1=C(C(=O)Cl)C=CC(F)O1 | 0.0 |
| N=C1C(C(=O)Cl)=C[C@H]1[C@@H](O)F | 36.8 ± 0.8 |
| N[C@@]12O[C@@H](F)[C@@H]1C=C2C(=O)Cl | 46.2 ± 0.8 |

---

| isomer | energy |
|---|---|
| N=CC1C(=O)CC=C1Cl | 0.0 |
| C=C(C=O)/C(Cl)=C/C=N | 15.5 ± 0.6 |
| N=CC/C(Cl)=C\C=C=O | 17.0 ± 0.6 |
| N=C/C=C(\Cl)C1CC1=O | 37.1 ± 0.6 |
| N=C=C[C@@]1(Cl)[C@@H]2C[C@@]21O | 61.7 ± 0.6 |

---

| isomer | energy |
|---|---|
| CC(N)(CNC=O)ON | 0.0 |
| CC(N)(/C=N/CO)ON | 24.9 ± 0.6 |
| CC(N)(/C=N\CO)ON | 29.8 ± 0.6 |
| CC(N)(CN1CO1)ON | 68.8 ± 0.6 |

---

| isomer | energy |
|---|---|
| NOC1CNCS/C1=C\S | 0.0 |
| C=NCC(ON)/C(S)=C/S | 18.6 ± 0.7 |
| C=NCC(ON)C(=S)CS | 18.9 ± 0.7 |
| CNCC(ON)C(=S)C=S | 23.5 ± 0.7 |

---

| isomer | energy |
|---|---|
| C[C@@H]1OCC[C@@H]1C=O | 0.0 |
| C/C=C(/C=O)CCO | 4.2 ± 0.3 |
| C=C[C@H](C=O)[C@H](C)O | 7.3 ± 0.3 |
| CC1OCC/C1=C/O | 7.6 ± 0.3 |
| C=CC(C=O)CCO | 13.1 ± 0.3 |
| C=COCCCC=O | 15.0 ± 0.3 |
| CCOCCC=C=O | 18.4 ± 0.3 |
| C=COCC/C=C/O | 24.0 ± 0.3 |

---

| isomer | energy |
|---|---|
| C=NC(=O)OCC(=O)F | 0.0 |
| O=C(F)OC1=NCCO1 | 0.5 ± 0.6 |
| C=NC(=O)COC(=O)F | 2.9 ± 0.6 |
| O=C(F)OC1=NCOC1 | 6.1 ± 0.6 |
| C/N=C(\C=O)OC(=O)F | 13.9 ± 0.6 |
| C=NC1(OC(=O)F)CO1 | 29.7 ± 0.6 |
| O=C(F)OC/N=C1\CO1 | 31.4 ± 0.6 |